[R]CS(=O)(=O)Cl with hydroxyborane (addition): computed barriers against R (gas phase, no zero-point energy; relative to separate molecules; lowest routes found; machine-learned potential, ±3 kJ/mol)

R = tert-butyl: BO.CC(C)(C)CS(=O)(=O)Cl → BOS(=O)(O)(Cl)CC(C)(C)C

R,barrier relative to R = H / kJ/mol,reaction energy / kJ/mol
4-aminophenyl,-8,+148
hydroxy,-2,+160
H,0,+155
bromo,0,+152
cyano,+3,+152
propynyl,+11,+150
chloromethyl,+23,+169
tert-butyl,+27,+171
2-hydroxyethyl,+36,+189
(R = H: 178 kJ/mol)